Isomers, calculated energies in kJ/mol (gas phase, electronic energies; best shapes found; ±3 kJ/mol)

| isomer | energy |
|---|---|
| S=C1C=C([C@H]2C[C@H]2Cl)S1 | 0 |
| S=C1S/C1=C\[C@H]1C[C@H]1Cl | 35 |
| S=C(S)C#C[C@H]1C[C@H]1Cl | 52 |
| SC1=C=C=CC(Cl)CS1 | 78 |